[R]CN=C=S with dimethylborane (addition): computed barriers against R (electronic energies, gas phase; relative to separate molecules; lowest routes found; from a machine-learned potential, ±0.7 kcal/mol)

R = acetamido: CBC.CC(=O)NCN=C=S → CB(C)S/C=N/CNC(C)=O

| R | barrier (kcal/mol) | reaction energy (kcal/mol) |
|---|---|---|
| aminomethyl | 9.2 | -30.5 |
| methoxycarbonyl | 9.3 | -31.2 |
| silyl | 9.5 | -31.6 |
| acetamido | 9.5 | -31.2 |
| 2-oxopropyl | 9.7 | -30.5 |
| amino | 9.8 | -29.8 |
| chloromethyl | 9.8 | -31.8 |
| trifluoromethoxy | 10.8 | -32.7 |
| dihydroxyboryl | 13.4 | -30.1 |
| methoxymethyl | 13.9 | -28.6 |